Easiest reactions found, calculated (electronic energies, gas phase; reactants and products apart; closed-shell steps only)

product, reaction energy, barrier (eV)

Start: CCC(=O)O.O
CCC(O)(O)O	0.16 ± 0.01	1.86 ± 0.01  (addition)
CC.O=C(O)O	-0.06 ± 0.01	3.66 ± 0.01
CCO.O=CO	0.81 ± 0.01	4.60 ± 0.02
CCO.O[C]O	2.66 ± 0.01	4.74 ± 0.01

Start: C=CC(P)OC.FC1=CN=[PH]=C1F
CO[C@@H](P)CC[C@H]1N=PC(F)=C1F	-1.14 ± 0.04	0.67 ± 0.04  (addition)
CO/C(P)=C/CC1NPC(F)=C1F	-0.86 ± 0.04	1.46 ± 0.04  (addition)
COC(P)CCP1=NC=C(F)C=1F	-1.35 ± 0.04	2.29 ± 0.04  (addition)

Start: C/C=C1/COCN1C
C=[N+](C)/C(=C\C)C[O-]	2.51 ± 0.02	2.60 ± 0.03  (ring opening)
C=C(CC)N(C)C=O	-0.86 ± 0.02	3.43 ± 0.02

Start: C=C=C(N)OC(C)SC
C=CC(N)=O.C=CSC	-1.05 ± 0.03	1.46 ± 0.03
C=C=C=N.CSC(C)O	0.94 ± 0.03	2.64 ± 0.03
C=C(C)C(N)=O.CC=S	-1.25 ± 0.03	2.87 ± 0.03

Start: CCC(O)(O)OC#CO
CCC(=O)O.O=C=CO	-1.25 ± 0.02	0.65 ± 0.02
CCC(=O)OC#CO.O	0.11 ± 0.02	1.86 ± 0.02  (loss of water)

Start: ClCCOC1N=C1Cl
N#CC(Cl)OCCCl	-1.38 ± 0.02	1.19 ± 0.02
N=C(Cl)[C]OCCCl	0.85 ± 0.02	2.10 ± 0.02
ClC1C=N1.O=CCCl	0.52 ± 0.02	2.24 ± 0.03
ClC1=CN1.O=CCCl	2.11 ± 0.02	2.75 ± 0.02
C=COC1N=C1Cl.Cl	0.76 ± 0.02	2.91 ± 0.02  (loss of hydrogen chloride)